Computed barriers and reaction energies (gas phase, electronic energies; products apart; ±0.4 kcal/mol)

C[NH:1]/C=[C:2](/C)[SH:3] → C/[N:1]=C/[CH:2](C)[SH:3] (rearrangement): broken N1–H4, S3–H5; formed C2–H5, S3–H4; barrier 35.6 kcal/mol, reaction energy -1.5 kcal/mol

C/C(=C/[NH:1]C)[SH:2] → CC(/C=[N:1]/C)=[S:2].[H:3][H:4] (loss of hydrogen): broken N1–H3, S2–H4; formed H3–H4; barrier 60.0 kcal/mol, reaction energy +27.9 kcal/mol

C/C(=C/[NH:2][CH3:1])[SH:3] → CC(C=[NH:2])=[S:3].[CH4:1] (loss of methane): broken C1–N2, S3–H4; formed C1–H4; barrier 68.7 kcal/mol, reaction energy +8.8 kcal/mol

C[NH:1]/[CH:2]=[C:3](/C)[SH:4] → C[N:1]=[C:2]=[CH:3]C.[SH2:4] (loss of hydrogen sulfide): broken N1–H5, C2–H6, C3–S4; formed C3–H6, S4–H5; barrier 88.3 kcal/mol, reaction energy +27.0 kcal/mol